Lowest calculated barriers found (electronic energies, gas phase; products apart, ions in contact; from a machine-learned potential)

reaction, barrier, reaction energy (kcal/mol)
CC(O)C(=S)Br>>CC(=O)C(S)Br  35.3 ± 0.4  -7.5 ± 0.4
CC(O)C(=S)Br>>CC(S)(Br)C=O  43.0 ± 0.4  -3.3 ± 0.4
CC(O)C(=S)Br>>Br.CC1OC1=S  47.2 ± 0.5  +28.3 ± 0.5
CC(O)C(=S)Br>>Br.CC(O)=C=S  48.7 ± 0.4  +28.4 ± 0.4
CC(O)C(=S)Br>>Br.CC=O.[C-]#[S+]  54.5 ± 0.4  +51.1 ± 0.5
CC(O)C(=S)Br>>C/C(O)=C(\S)Br  60.5 ± 0.4  -1.6 ± 0.4
CC(O)C(=S)Br>>CC(Br)C(O)=S  67.8 ± 0.4  -12.0 ± 0.4
CC(O)C(=S)Br>>C/C=C(/Br)SO  72.2 ± 0.5  +14.3 ± 0.4
CC(O)C(=S)Br>>C=CC(=S)Br.O  72.7 ± 0.4  +13.3 ± 0.4
CCOC(=S)C(C)Cl>>C=C.CC(Cl)C(=O)S  45.7 ± 0.6  +16.7 ± 0.6
CCOC(=S)C(C)Cl>>CCSC(=O)C(C)Cl  49.6 ± 0.6  -11.6 ± 0.6
CCOC(=S)C(C)Cl>>CCO/C(S)=C(/C)Cl  62.3 ± 0.6  +15.8 ± 0.6
CCOC(=S)C(C)Cl>>C=C.CC(Cl)C(O)=S  64.5 ± 0.6  +19.5 ± 0.6
CCOC(=S)C(C)Cl>>CC(Cl)C=S.CC=O  74.5 ± 0.6  +21.9 ± 0.6
CCOC(=S)C(C)Cl>>CC(Cl)C#[S+].CC[O-]  96.5 ± 2.1  +95.0 ± 2.1
CN(C)C1(F)NC=C1O>>CN(C)/C(F)=C(\O)C=N  22.8 ± 0.6  -19.6 ± 0.6
CN(C)C1(F)NC=C1O>>CN(C)C1=NC=C1O.F  29.9 ± 0.7  +29.1 ± 0.6
CN(C)C1(F)NC=C1O>>CN(C)/C(F)=C(/O)C=N  33.2 ± 0.6  -19.5 ± 0.6
CN(C)C1(F)NC=C1O>>CN(C)[C@]1(F)N[C@@H]2O[C@@H]21  61.6 ± 0.6  +8.7 ± 0.6
CN(C)C1(F)NC=C1O>>CN(C)C(F)NC=C=O  79.8 ± 0.6  -12.5 ± 0.6